Lowest calculated barriers found (electronic energies, gas phase; reactants and products apart; closed-shell steps only)

Start: Fc1ccnc(C(F)(F)F)n1
- FC1=C[C]NC(C(F)(F)F)=N1: ΔE = +43.6 ± 0.8 kcal/mol; barrier 89.6 ± 0.8 kcal/mol  (hydrogen shift)
- FC1=NC(=C(F)F)N=CC1F: ΔE = +43.9 ± 0.8 kcal/mol; barrier 105.6 ± 0.8 kcal/mol  ([1,5] shift of a group)
- FC(F)(F)C1(F)N=C=CC=N1: ΔE = +68.7 ± 0.8 kcal/mol; barrier 121.0 ± 0.8 kcal/mol  ([1,5] shift of a group)
- FC1=C=CN=C(C(F)(F)F)N1: ΔE = +59.0 ± 0.8 kcal/mol; barrier 128.6 ± 0.8 kcal/mol

---

Start: ClC1=C(Br)OC1.NC(=C=O)CO
- N/C(=C\OC1(Br)OC=C1Cl)CO: ΔE = -22.6 ± 0.8 kcal/mol; barrier 45.5 ± 0.9 kcal/mol  (addition)

---

Start: CC(C)OC(N)=C=S
- C=CC.NC(=O)C=S: ΔE = -16.1 ± 0.6 kcal/mol; barrier 36.6 ± 0.6 kcal/mol  (loss of propene)
- CC(C)OC(=N)C=S: ΔE = -23.2 ± 0.6 kcal/mol; barrier 43.9 ± 2.1 kcal/mol  ([1,3] hydrogen shift)
- CC(C)=O.NC#CS: ΔE = +11.1 ± 0.6 kcal/mol; barrier 44.9 ± 0.6 kcal/mol  (loss of acetone)
- C/C=[O+]/C(N)=C(\C)[S-]: ΔE = +17.0 ± 2.1 kcal/mol; barrier 60.8 ± 0.6 kcal/mol  ([1,4] shift of a group)
- CC(C)O.N=C=C=S: ΔE = +27.8 ± 2.1 kcal/mol; barrier 61.5 ± 2.1 kcal/mol

---

Start: C#Cc1nccc(F)n1
- FC1=NC2=C=CC1C=N2: ΔE = +75.1 ± 0.7 kcal/mol; barrier 85.8 ± 0.7 kcal/mol  (ring closure (ring of 6))
- C#CN1C#[N+][C-](F)C=C1: ΔE = +62.7 ± 0.6 kcal/mol; barrier 104.3 ± 0.6 kcal/mol  ([1,2] shift of a group)
- C#CC1(F)N=C=CC=N1: ΔE = +74.6 ± 0.6 kcal/mol; barrier 118.5 ± 0.7 kcal/mol  ([1,5] shift of a group)

---

Start: NCc1nccc(CO)n1
- OCC1=CC=NC2(CN2)N1: ΔE = +38.4 ± 0.7 kcal/mol; barrier 69.5 ± 0.8 kcal/mol
- OCC1=NC2(CN2)N=CC1: ΔE = +37.8 ± 0.7 kcal/mol; barrier 77.1 ± 0.7 kcal/mol
- C=O.NCc1ncccn1: ΔE = +23.9 ± 0.7 kcal/mol; barrier 109.2 ± 0.7 kcal/mol  (loss of formaldehyde)
- N=C(/C=C\N=C=CN)CO: ΔE = +58.7 ± 0.7 kcal/mol; barrier 113.4 ± 0.7 kcal/mol

---

Start: CC(C)(C)SC#CF
- C=C(C)C.FC=C=S: ΔE = +5.4 ± 0.6 kcal/mol; barrier 41.1 ± 0.6 kcal/mol
- C=C(C)C.FC#CS: ΔE = +26.1 ± 0.6 kcal/mol; barrier 60.2 ± 0.6 kcal/mol
- CC(C)(C)C1=C(F)S1: ΔE = +2.1 ± 0.6 kcal/mol; barrier 64.2 ± 2.1 kcal/mol
- CSC(C)(C)C#CF: ΔE = +1.6 ± 0.6 kcal/mol; barrier 111.5 ± 0.7 kcal/mol